Dissociation, calculated reaction energy and barrier (electronic energies, gas phase; products in contact; closed-shell steps only; from a machine-learned potential)

reaction energy, barrier in kcal/mol
CSC1C(=O)C=CC([O-])=C1Br>>C[S-].O=C1C=CC(=O)C(Br)=C1  4.3 ± 0.8  6.2 ± 0.8
N/C([S-])=N/COC(F)(F)F>>C=NC(N)=S.[O-]C(F)(F)F  -10.7 ± 0.7  6.5 ± 0.7
C/C(=[NH+]/CCO)OCN>>C=[NH2+].CC(=O)NCCO  3.9 ± 0.6  14.3 ± 0.6
COC/[O+]=C(/C)B(O)O>>C=[O+]C.CC(=O)B(O)O  16.9 ± 0.6  17.9 ± 0.6
NC1=C(Cl)C(Br)OC1>>[Br-].[NH2+]=C1COC=C1Cl  3.9 ± 0.6  19.7 ± 0.6
C#COC(SNO)C1=NC1>>C#C[O-].ON/[S+]=C/C1=NC1  33.9 ± 2.1  35.6 ± 2.1
C#CCC/N=C(\N)[O-]>>C=NC(N)=O.[CH-]=C=C  24.2 ± 0.6  36.2 ± 0.6
CN1CC(S)CN1CN>>C=[NH2+].CN1CC(S)C[N-]1  55.6 ± 2.1  57.6 ± 2.1